Computed activation energies (gas phase, electronic energies; relative to the pair in contact; ±0.8 kcal/mol)

Reactions of C=[N+]([O-])[O-].COC/C=C/C#N
1. C=[N+]([O-])O.CO/C=C/[CH-]C#N; barrier 21 kcal/mol

---

Reactions of C=[N+]([O-])[O-].OCc1cccs1
1. [O-]N([O-])CC1(CO)C=CC=[S+]1; barrier 34 kcal/mol
2. C=[N+]([O-])O/C(=C/C=C\[S-])CO; barrier 55 kcal/mol
3. O=[N+]([O-])CCc1cccs1.[OH-]; barrier 68 kcal/mol